Calculated reactions (gas phase, electronic energies; relative to separate molecules; closed-shell steps only; ±0.04 eV)

Start: C=C(C)/N=C/N(CC)N=C=O

| product | barrier (eV) | kind |
|---|---|---|
| C=C(C)N=C=NCC.N#CO | 2.67 |  |

Start: BrC1=C[C@H]2O[C@@H]12.C=C(CC)CF

| product | barrier (eV) | kind |
|---|---|---|
| CC/C(=C\F)C[C@H]1[C@H](Br)[C@@H]2O[C@H]12 | 0.94 | addition |
| C/C=C(\CF)C[C@H]1[C@H](Br)[C@@H]2O[C@H]12 | 1.00 | addition |
| C/C=C(/CF)C[C@]1(Br)C[C@H]2O[C@H]21 | 1.01 | addition |

Start: C=C=Cc1ccc(C)cc1

| product | barrier (eV) | kind |
|---|---|---|
| C#C/C=C1/C=CC(C)=CC1 | 2.77 | [1,5] hydrogen shift |